Lowest calculated barriers found (gas phase, no zero-point energy; reactants and products apart; machine-learned potential, ±2 kJ/mol)

# O[C@H]1C[C@H](Cl)C[SiH2]1
→ C=CCC(O)[SiH2]Cl: ΔE = -56 kJ/mol   Ea = 192 kJ/mol
→ Cl.OC1C=CC[SiH2]1: ΔE = 73 kJ/mol   Ea = 221 kJ/mol
→ Cl.OC1CC=C[SiH2]1: ΔE = 75 kJ/mol   Ea = 221 kJ/mol
→ ClC1C=C[SiH2]C1.O: ΔE = 23 kJ/mol   Ea = 287 kJ/mol

# C=C/N=N/N.N/C=C1/CC1Br
→ C=CN(NN)[C@H](N)C1=C[C@@H]1Br: ΔE = 59 kJ/mol   Ea = 183 kJ/mol